Computed reactions and barriers (gas phase, no zero-point energy; products apart; machine-learned potential, ±0.7 kcal/mol)

C#CN=C=C=[C:1]([OH:2])[OH:3] → C#CN=C=C=[C:1]=[O:2].[OH2:3] (loss of water): broken C1-O3, O2-H4; formed O3-H4; Ea = 46.9 kcal/mol, reaction energy -2.4 kcal/mol